Calculated reactions (gas phase, no zero-point energy)

# COC1=CCCN1S
→ COC1=NCC=C1.S: barrier 160 ± 9 kJ/mol  (loss of hydrogen sulfide)
→ COC1=NCCC1S: barrier 161 ± 9 kJ/mol  ([1,3] shift of a group)
→ CC1CCN(S)C1=O: barrier 286 ± 9 kJ/mol  ([1,3] shift of a group)
# C/C(Br)=N/C1CO1
→ CC1(Br)N=CCO1: barrier 205 ± 2 kJ/mol  ([1,3] shift of a group)
→ CC(Br)/N=C\C=O: barrier 217 ± 2 kJ/mol
→ CC(=O)/N=C(/C)Br: barrier 257 ± 9 kJ/mol
→ C=C(Br)NC1CO1: barrier 300 ± 2 kJ/mol  ([1,3] hydrogen shift)
# COCC1=C(C)NC1(C)OC
→ COC/C(C(C)=N)=C(/C)OC: barrier 97 ± 3 kJ/mol  (ring opening)
→ CO.COCC1=C(C)N=C1C: barrier 275 ± 3 kJ/mol  (loss of methanol)
→ CN/C(C)=C(/COC)C(C)=O: barrier 298 ± 3 kJ/mol
→ COC[C@]12[C@H](C)N1[C@@]2(C)OC: barrier 318 ± 3 kJ/mol